Loss of hydrogen fluoride, calculated barrier and reaction energy (gas phase, electronic energies; products apart; closed-shell steps only; ±3 kJ/mol)

(barrier, reaction energy; kJ/mol)
CCN1CPC1(F)Cl>>CCN1CP=C1Cl.F  160  39
C[C@@](F)(S)[C@](C)(F)Br>>CC(=S)C(C)(F)Br.F  187  41
CC(N)(F)C/C(OCl)=C(\N)F>>CC(=N)C/C(OCl)=C(\N)F.F  204  84
CN/C=C/CF>>C=C/C=N/C.F  216  31
N=C1CC(F)NC1(F)F>>F.N=C1CC=NC1(F)F  217  69
CC[C@@](C)(F)[C@@](O)(F)ON>>C/C=C(/C)C(O)(F)ON.F  241  64
CC[C@@](C)(F)[C@@](O)(F)ON>>C=C(CC)C(O)(F)ON.F  266  68
NC=C=CCF>>C=C=C=CN.F  306  64
CC[C@@](F)([C@H](C)N)P(C)CF>>C[C@H](N)[C@]1(F)CCCP1C.F  320  -56
CO[C@@](C)(S)[C@@](C)(F)CN>>C[C@@]1(CN)CO[C@@]1(C)S.F  322  52